Calculated reactions, lowest barriers found (gas phase, electronic energies; relative to separate molecules; products apart, ions in contact; closed-shell steps only; machine-learned potential)

Start: C=C(C)NC(=C)COC

| product | reaction energy (kcal/mol) | barrier (kcal/mol) | kind |
|---|---|---|---|
| C=C(C)/N=C(/C)COC | -1.4 ± 0.6 | 65.4 ± 0.6 | [1,3] hydrogen shift |
| C#CC.COCC(C)=N | 30.8 ± 0.6 | 70.6 ± 0.6 |  |
| COCC1CCC(C)=N1 | -21.2 ± 0.6 | 77.1 ± 0.6 |  |
| [CH-]=C(COC)[NH2+]C(=C)C | 70.4 ± 0.6 | 81.1 ± 0.6 | [1,3] hydrogen shift |


Start: C/C(=[O+]\C(C)(C)C)C(N)=O

| product | reaction energy (kcal/mol) | barrier (kcal/mol) | kind |
|---|---|---|---|
| C/C(=[O+]\CC(C)C)C(N)=O | 5.8 ± 0.7 | 29.1 ± 0.7 |  |
| C/C(=[O+]\C(C)(C)C)C(=N)O | 11.6 ± 0.7 | 52.5 ± 0.7 | [1,3] hydrogen shift |
| C/C=[O+]\C(C)(C)C.N=C=O | 10.6 ± 0.7 | 66.2 ± 0.7 | loss of isocyanic acid |
| CC(C)(C)[OH+]C1(C)NC1=O | 45.3 ± 0.7 | 77.5 ± 0.7 |  |


Start: C/C=N\CC(=N)CC

| product | reaction energy (kcal/mol) | barrier (kcal/mol) | kind |
|---|---|---|---|
| C=CN1CC1(N)CC | 18.6 ± 0.6 | 48.6 ± 0.6 |  |
| CC[C@H]1C=N[C@H](C)N1 | -11.0 ± 0.6 | 48.7 ± 0.6 |  |
| C=NCC.CC=C=N | 35.8 ± 0.6 | 72.3 ± 0.6 |  |
| C.[C-]#[N+]CC(=N)CC | 17.9 ± 0.6 | 90.7 ± 0.6 | loss of methane |
| C[C@H]1NCC(=N)[C@@H]1C | -12.3 ± 0.6 | 98.2 ± 0.6 |  |
| C/C=N\CC#N.CC | 9.7 ± 0.6 | 106.2 ± 0.6 | loss of ethane |


Start: C[C@H]1O[C@@H]2C/C(=C\S)N12

| product | reaction energy (kcal/mol) | barrier (kcal/mol) | kind |
|---|---|---|---|
| C/C=N/C(=C/S)CC=O | -30.0 ± 0.6 | 33.4 ± 0.7 |  |
| CC=O.S/C=C1\CC=N1 | 3.6 ± 0.6 | 43.7 ± 0.6 | retro-[2+2] cycloaddition |
| C[C@H]1O[C@H](C)[N+]1=C=C[S-] | 12.7 ± 0.6 | 69.7 ± 0.6 |  |


Start: CCPC(C)(C)C

| product | reaction energy (kcal/mol) | barrier (kcal/mol) | kind |
|---|---|---|---|
| C.CCP=C(C)C | 18.0 ± 0.5 | 88.0 ± 2.1 | loss of methane |
| C.C=PC(C)(C)C | 20.9 ± 0.5 | 89.2 ± 2.1 | loss of methane |
| C/C=P\C(C)(C)C.[H][H] | 37.4 ± 0.5 | 97.2 ± 0.5 | loss of hydrogen |


Start: CC(C)[C@H]1OC[Si@@H]1Cl

| product | reaction energy (kcal/mol) | barrier (kcal/mol) | kind |
|---|---|---|---|
| CC(C)[C@H](Cl)[Si@H]1CO1 | 14.9 ± 0.6 | 51.9 ± 0.6 |  |
| C=[SiH]Cl.CC(C)C=O | 27.2 ± 0.6 | 61.3 ± 0.6 | retro-[2+2] cycloaddition |
| CC(C)=C[SiH](Cl)CO | -12.6 ± 0.6 | 62.4 ± 0.6 |  |
| CC(C)C1[OH+]C[Si-]1Cl | 45.1 ± 0.6 | 65.6 ± 0.6 | hydrogen shift |
| C=O.CC(C)/C=[SiH]/Cl | 36.0 ± 0.6 | 68.7 ± 0.6 | retro-[2+2] cycloaddition |


Start: CC1(Cl)NCNO1

| product | reaction energy (kcal/mol) | barrier (kcal/mol) | kind |
|---|---|---|---|
| CC1=NCNO1.Cl | 5.8 ± 0.5 | 11.6 ± 0.5 | loss of hydrogen chloride |
| CC(=N)ONCCl | 1.3 ± 0.5 | 45.9 ± 0.6 |  |
| CC(=O)NCNCl | -23.7 ± 0.5 | 51.6 ± 2.1 |  |
| C=NOC(C)(N)Cl | 2.1 ± 0.5 | 66.3 ± 0.5 |  |
| C=C(Cl)NCNO | 18.1 ± 0.5 | 70.8 ± 0.5 |  |
| C/C(Cl)=N/CNO | 7.5 ± 0.5 | 72.2 ± 0.5 |  |


Start: S=C1NNO1.S[C@H](Br)[C@H]1CO1

| product | reaction energy (kcal/mol) | barrier (kcal/mol) | kind |
|---|---|---|---|
| S[C@@]1(S[C@H](Br)[C@H]2CO2)NNO1 | 0.7 ± 0.8 | 28.1 ± 0.8 | addition |